Loss of ammonia, calculated (gas phase, no zero-point energy; products apart; closed-shell steps only; from a machine-learned potential, ±2 kJ/mol)

(reaction energy, barrier; kJ/mol)
CNC(C)(N)SC → C/N=C(/C)SC.N: 31, 254
CC1=C(C(C)(C)N)CCCC1 → C=C(C)C1=C(C)CCCC1.N: 42, 297
CCC(F)C(C)(C)N → C=C(C)C(F)CC.N: 74, 304
CC(N(C)N)N(C)S → C=NC(C)N(C)S.N: -43, 310
COC=C=CC(C)N → C=CC=C=COC.N: 58, 313
CC/C(=N\C)C(C)(C)N → C=C(C)/C(CC)=N/C.N: 58, 333